Computed barriers and reaction energies (gas phase, no zero-point energy; reactants and products apart; closed-shell steps only)

reactant: CNCC1[CH2:2][O:3]1.FCC1([PH2:1])CS1
product: CNC[C@H]([CH3:2])[O:3][PH:1][C@]1(CF)CS1
bonds: broken P1–H4, C2–O3; formed P1–O3, H4–C2
barrier: 282 ± 9 kJ/mol
reaction energy: -197 ± 4 kJ/mol

* * *

reactant: CC(C[CH:2]=[O:3])S[NH:1]C
product: C[C@H]1C[C@H:2]([OH:3])[N:1](C)S1
bonds: broken N1–H4; formed N1–C2, O3–H4
barrier: 122 ± 2 kJ/mol
reaction energy: -30 ± 2 kJ/mol

reactant: CNSC(C)[CH2:1]C=[O:2]
product: CNSC(C)/[CH:1]=C/[OH:2]
bonds: broken C1–H3; formed O2–H3
barrier: 291 ± 2 kJ/mol
reaction energy: 36 ± 2 kJ/mol

reactant: CC(C[CH:3]=O)[S:2][NH:1]C
product: CC(C[C:3](=O)[NH:1]C)[SH:2]
bonds: broken N1–S2, C3–H4; formed N1–C3, S2–H4
barrier: 309 ± 9 kJ/mol
reaction energy: -126 ± 2 kJ/mol

* * *

reactant: CB/[C:1](C)=[C:2](/O)CC(=[NH:3])[CH2:4]C
product: CB[C@@H:1](C)[C@@:2]1(O)C/C(=[CH:4]\C)[NH:3]1
bonds: broken C4–H5; formed C1–H5, C2–N3
barrier: 291 ± 3 kJ/mol
reaction energy: 74 ± 3 kJ/mol

reactant: CB/C(C)=[C:1](/[OH:2])[CH2:3]C(=N)CC
product: CBC(C)=[C:1]=[CH:3]C(=N)CC.[OH2:2]
bonds: broken C1–O2, C3–H4; formed O2–H4
barrier: 341 ± 3 kJ/mol
reaction energy: 114 ± 3 kJ/mol

* * *

reactant: COC(SC)C(C=C=[NH:2])=[O:1]
product: COC(SC)/C(=C/C#[N:2])[OH:1]
bonds: broken N2–H3; formed O1–H3
barrier: 109 ± 3 kJ/mol
reaction energy: -68 ± 3 kJ/mol

reactant: CO[CH:1](SC)C(C=C=N)=[O:2]
product: CO/[C:1](SC)=C(\C=C=N)[OH:2]
bonds: broken C1–H3; formed O2–H3
barrier: 274 ± 3 kJ/mol
reaction energy: 35 ± 3 kJ/mol